Addition, calculated (electronic energies, gas phase; relative to separate molecules; closed-shell steps only; from a machine-learned potential)

reaction energy, barrier in eV
Br.C[Si](C)(C)c1ccco1>>C[Si](C)(C)C1(Br)C=CCO1  -0.04 ± 0.03  0.80 ± 0.03
C=CC(=C)C.O=CCl>>C=CC(=C)CC(O)Cl  -0.48 ± 0.02  1.20 ± 0.03
Br.Fc1ccco1>>FC1(Br)CC=CO1  -0.41 ± 0.02  1.26 ± 0.02
CC(=O)NC=O.CNC>>CN(C)C(C)(O)NC=O  -0.14 ± 0.03  1.52 ± 0.03
N#CCc1ccco1.S>>N#CCC1(S)C=CCO1  -0.04 ± 0.03  1.67 ± 0.03
Brc1ccco1.C1=CCC=C1>>BrC1(C2C=CC=C2)CC=CO1  -0.67 ± 0.03  1.76 ± 0.03
Nc1ccccc1.O=CS>>NC1=CCC(OC=S)C=C1  0.83 ± 0.03  2.08 ± 0.03
N#CC=O.c1ccncc1>>N#CC(=O)C1C=CCC=N1  0.15 ± 0.03  2.19 ± 0.03
C=CC(=C)C.COC(=O)C=O>>C/C=C(/C)CCOC(=O)C=O  -1.01 ± 0.02  2.55 ± 0.09
C=CC=C.CS(=O)(=O)c1ccco1>>C/C=C/Cc1coc(S(C)(=O)=O)c1  -1.05 ± 0.04  3.27 ± 0.04